Loss of formic acid, calculated barrier (gas phase, electronic energies; closed-shell steps only; ±0.6 kcal/mol)

(barrier; kcal/mol)
CC(O)(F)OC=O → CC(=O)F.O=CO: 17.3
CO/C(=C\N)OC(O)O → COC(=O)CN.O=CO: 20.3
CO/C(=C\N)OC(O)O → CO/C(O)=C\N.O=CO: 36.8
CC(O)(F)OC=O → C=C(O)F.O=CO: 49.2
COC(F)(CCl)C(=O)O → C=[O+][C-](F)CCl.O=CO: 82.4